Calculated barriers (gas phase, electronic energies; from a machine-learned potential, ±0.6 kcal/mol)

reactant: CC=[C:1]=CN(C)[SH:2]
product: C/C=[CH:1]/C=[N+](/C)[S-:2]
bonds: broken S2–H3; formed C1–H3
barrier: 18 kcal/mol

reactant: CC=[C:1]=C[N:2](C)[SH:3]
product: C/C=[C:1](\C=[N:2]\C)[SH:3]
bonds: broken N2–S3; formed C1–S3
barrier: 48 kcal/mol